Calculated start, saddle point and product (gas phase, no zero-point energy; ±0.03 eV)

CCSC(=O)C1(C)CP1C → C=PC/C(C)=C(\O)SCC

23
reactant, positions in Å
C 0.38 3.03 0.98
C 1.41 2.01 1.44
S 1.76 0.76 0.18
C 0.35 -0.29 0.44
O -0.45 -0.08 1.33
C 0.24 -1.42 -0.53
C 1.51 -1.94 -1.15
C -0.85 -2.42 -0.24
P -1.21 -1.38 -1.71
C -2.38 -0.13 -1.02
H 0.22 3.77 1.76
H 0.72 3.54 0.08
H -0.57 2.54 0.77
H 1.08 1.48 2.33
H 2.37 2.47 1.65
H 2.06 -1.15 -1.67
H 1.27 -2.70 -1.89
H 2.16 -2.38 -0.40
H -0.60 -3.45 -0.42
H -1.44 -2.23 0.64
H -2.26 0.01 0.05
H -2.23 0.82 -1.54
H -3.39 -0.48 -1.23

23
transition state, 1.58 eV above the reactant
C 0.43 3.06 0.66
C 1.28 2.06 1.41
S 1.84 0.67 0.40
C 0.39 -0.34 0.39
O -0.66 0.08 1.04
C 0.38 -1.50 -0.37
C 1.58 -1.95 -1.14
C -0.83 -2.38 -0.36
P -1.41 -1.23 -1.67
C -2.50 -0.25 -0.78
H 0.17 3.89 1.32
H 0.97 3.46 -0.20
H -0.49 2.61 0.30
H 0.74 1.65 2.27
H 2.20 2.51 1.77
H 2.16 -1.11 -1.52
H 1.27 -2.56 -1.99
H 2.22 -2.56 -0.51
H -0.61 -3.39 -0.68
H -1.42 -2.35 0.55
H -1.50 0.09 0.31
H -2.89 0.62 -1.29
H -3.15 -0.70 -0.04

23
product, +1.16 eV relative to the reactant
C 0.93 2.73 -0.05
C 1.36 2.18 1.30
S 1.96 0.47 1.21
C 0.49 -0.34 0.73
O -0.59 -0.01 1.51
C 0.43 -1.29 -0.23
C 1.56 -1.59 -1.17
C -0.84 -2.07 -0.43
P -1.99 -1.02 -1.44
C -3.21 -0.68 -0.36
H 0.56 3.75 0.05
H 1.76 2.73 -0.75
H 0.13 2.12 -0.48
H 0.55 2.21 2.02
H 2.20 2.74 1.70
H 2.36 -0.87 -1.08
H 1.19 -1.58 -2.20
H 1.96 -2.59 -0.98
H -0.63 -2.99 -0.98
H -1.31 -2.33 0.52
H -1.39 -0.09 0.98
H -4.01 -0.00 -0.65
H -3.29 -1.11 0.63

Changing bonds at start, saddle and product (Å; atoms numbered as listed): C6-P9 1.87, 2.23, 2.72; C10-H21 1.09, 1.51, 2.33; O5-H21 2.22, 1.11, 0.97


C=C/C=N/N(C)C → CN(C)N1C=CC1 (ring closure (ring of 4))

17
reactant, positions in Å
C -0.75 2.74 1.26
C 0.01 2.42 0.20
C 0.41 1.06 -0.16
N -0.19 0.04 0.36
N 0.25 -1.22 0.10
C 1.14 -1.43 -1.02
C -0.84 -2.17 0.20
H -1.11 1.98 1.93
H -1.01 3.77 1.45
H 0.38 3.20 -0.45
H 1.22 0.96 -0.87
H 0.72 -1.04 -1.96
H 1.31 -2.49 -1.12
H 2.10 -0.94 -0.85
H -0.42 -3.18 0.28
H -1.50 -2.13 -0.67
H -1.41 -1.94 1.09

17
transition state, 1.93 eV above the reactant
C -0.16 1.92 1.19
C 0.21 2.43 -0.11
C 0.18 1.27 -0.82
N -0.52 0.40 -0.01
N -0.05 -0.87 0.16
C 1.12 -1.30 -0.59
C -1.12 -1.84 0.22
H 0.54 1.28 1.71
H -0.87 2.42 1.83
H 0.25 3.45 -0.44
H 0.60 0.98 -1.78
H 0.92 -1.43 -1.66
H 1.46 -2.24 -0.18
H 1.91 -0.56 -0.48
H -0.74 -2.77 0.65
H -1.53 -2.06 -0.78
H -1.91 -1.44 0.84

17
product, +1.07 eV relative to the reactant
C 0.01 1.61 0.94
C 0.27 2.25 -0.41
C -0.20 1.15 -1.02
N -0.62 0.48 0.19
N -0.15 -0.82 0.51
C 1.18 -1.09 -0.01
C -1.11 -1.79 -0.00
H 0.90 1.29 1.48
H -0.68 2.11 1.62
H 0.52 3.24 -0.73
H -0.37 0.82 -2.03
H 1.21 -1.17 -1.11
H 1.54 -2.03 0.41
H 1.87 -0.30 0.29
H -0.80 -2.78 0.29
H -1.19 -1.76 -1.10
H -2.08 -1.57 0.43

Bond lengths, start to saddle to product (Å; atoms in order): C1-N4 2.90, 1.97, 1.50


N=C/N=C1\SN1C=S → N=Cn1scnc1=S ([3,3] sigmatropic shift)

11
reactant, positions in Å
N -0.26 -0.90 2.99
C -0.27 -1.01 1.73
N -0.37 0.10 0.85
C -0.38 -0.15 -0.37
S -0.28 -1.36 -1.65
N -0.44 0.47 -1.59
C 0.58 1.31 -2.07
S 1.21 2.52 -1.21
H -0.33 0.09 3.24
H -0.20 -1.99 1.27
H 0.83 1.09 -3.10

11
transition state, 0.67 eV above the reactant
N -0.02 -0.65 2.86
C -0.16 -0.93 1.64
N -0.36 0.03 0.63
C -0.31 -0.40 -0.57
S -0.01 -1.93 -1.34
N -0.51 0.33 -1.73
C 0.25 1.38 -1.96
S 1.35 2.02 -0.86
H -0.07 0.36 2.99
H -0.14 -1.97 1.32
H 0.07 1.90 -2.89

11
product, -1.92 eV relative to the reactant
N 0.72 -0.21 2.50
C 0.33 -0.76 1.42
N 0.03 -0.11 0.21
C -0.38 -0.75 -0.96
S -0.63 -2.36 -1.12
N -0.55 0.18 -1.98
C -0.29 1.38 -1.59
S 0.20 1.56 0.05
H 0.81 0.80 2.43
H 0.19 -1.83 1.34
H -0.36 2.25 -2.22

Bond lengths, start to saddle to product (Å; atoms in order): S5-N6 1.84, 2.35, 2.69; N3-S8 3.55, 3.02, 1.69